Calculated reactions, lowest barriers found (gas phase, electronic energies; products apart; closed-shell steps only; machine-learned potential)

C/N=C(/S)C(C)CN

| product | reaction energy (kJ/mol) | barrier (kJ/mol) |
|---|---|---|
| CNC(=S)C(C)CN | -79 ± 2 | 100 ± 2 |

C=C(C(=C=CBr)CC)C(C)C

| product | reaction energy (kJ/mol) | barrier (kJ/mol) |
|---|---|---|
| C=C.C=C(C#CCBr)C(C)C | 115 ± 3 | 246 ± 3 |
| C=C=C(C)C.CCC#CCBr | 157 ± 3 | 300 ± 3 |
| C/C(=C1/C(=C/Br)C1C)C(C)C | 48 ± 3 | 306 ± 9 |
| CCC(=C=CBr)[C@]1(C)C[C@H]1C | 37 ± 3 | 324 ± 9 |
| C=C(C1=CC(Br)CC1)C(C)C | -136 ± 3 | 445 ± 3 |